Easiest reactions found, calculated (gas phase, electronic energies; reactants and products apart; closed-shell steps only)

Start: CC/C(=C(\N)F)C(C)N

| product | barrier (kcal/mol) | reaction energy (kcal/mol) | kind |
|---|---|---|---|
| CCC(=C=N)C(C)N.F | 55 ± 1 | 19 ± 1 | loss of hydrogen fluoride |
| C/C=C(/CC)C(=N)F.N | 59 ± 1 | 4 ± 1 | loss of ammonia |
| C/C=C(\C(=N)F)C(C)N.[H][H] | 66 ± 1 | 25 ± 1 | loss of hydrogen |
| CC[C@H](C(=N)F)[C@@H](C)N | 68 ± 1 | -10 ± 1 | [1,3] hydrogen shift |
| C/C=C(\CC)C(=N)F.N | 70 ± 1 | 4 ± 1 | loss of ammonia |
| C=C/C(CC)=C(/N)F.N | 74 ± 1 | 12 ± 1 | loss of ammonia |
| CC/C=C(\N)F.CC=N | 87 ± 1 | 19 ± 1 |  |


Start: CCOC(C)(C)C(N)O

| product | barrier (kcal/mol) | reaction energy (kcal/mol) | kind |
|---|---|---|---|
| CCOC(C)(C)C=O.N | 40 ± 1 | 13 ± 1 | loss of ammonia |
| CCOC(C)(C)C=N.O | 59 ± 1 | 15 ± 1 | loss of water |
| C=C(C)C(N)O.CCO | 72 ± 1 | 21 ± 1 | loss of ethanol |
| CCOC(N)C(C)(C)O | 85 ± 1 | 0 ± 1 |  |


Start: CC(=S)N(C)O.CC(F)C(Cl)Cl

| product | barrier (kcal/mol) | reaction energy (kcal/mol) | kind |
|---|---|---|---|
| C[C@H](F)C(Cl)(Cl)[C@](C)(S)N(C)O | 58 ± 1 | 4 ± 1 | addition |


Start: Cl/C=C\Cl.N=C/C=N/O

| product | barrier (kcal/mol) | reaction energy (kcal/mol) | kind |
|---|---|---|---|
| N=C[C@H](N=O)[C@H](Cl)CCl | 45 ± 1 | -8 ± 1 | addition |
| ON=C=CNC(Cl)CCl | 58 ± 1 | -2 ± 1 | addition |


Start: NC[C@H]1OC[C@H]2N[C@H]21

| product | barrier (kcal/mol) | reaction energy (kcal/mol) | kind |
|---|---|---|---|
| NCC1C=NCCO1 | 68 ± 1 | -9 ± 1 |  |
| NCC1[CH-][NH+]=CCO1 | 69 ± 2 | 23 ± 1 | ring opening |


Start: C=CC(=O)S.CC1=C(S)ON1S

| product | barrier (kcal/mol) | reaction energy (kcal/mol) | kind |
|---|---|---|---|
| C=C[C@](O)(S)[C@@]1(C)C(=S)ON1S | 16 ± 1 | -23 ± 1 | addition |
| CC1(CCC(=O)S)C(=S)ON1S | 17 ± 1 | -44 ± 1 | addition |